Calculated reaction energies (electronic energies, gas phase; relative to separate molecules; machine-learned potential, ±0.03 eV)

**C=CCCF.C=COC**

| product | reaction energy (eV) | kind |
|---|---|---|
| COCCC/C=C/CF | -0.92 | addition |
| COC(C)C/C=C\CF | -0.96 | addition |
| C=CCC(CCF)OC | -0.98 |  |
| C=CC[C@@H](F)[C@@H](C)OC | -1.05 | addition |
| COC(C)/C=C\CCF | -0.98 | addition |
| C=COCC(C)CCF | -1.19 | addition |

**C=COC.COc1ccc(CF)cc1**

| product | reaction energy (eV) | kind |
|---|---|---|
| COC1=C[C@@H]2C[C@@H](OC)[C@H]1C=C2CF | 0.02 | [4+2] cycloaddition |